Computed barriers and reaction energies (electronic energies, gas phase; products apart; closed-shell steps only; ±0.6 kcal/mol)

reactant: CCN(O)[C:1](C)([NH2:2])[NH:3]C
product: CCN(O)[C:1](C)=[NH:2].C[NH2:3]
bonds: broken C1–N3, N2–H4; formed N3–H4
barrier: 55.5 kcal/mol
reaction energy: 9.8 kcal/mol

reactant: CNC(C)(N)[N:2]([CH2:1]C)[OH:3]
product: CNC(C)(N)/[N:2]=[CH:1]/C.[OH2:3]
bonds: broken C1–H4, N2–O3; formed O3–H4
barrier: 61.6 kcal/mol
reaction energy: -24.2 kcal/mol

reactant: CC[N:1](O)[C:2](N)(NC)[CH3:3]
product: CC[NH:1]O.CN[C:2](N)=[CH2:3]
bonds: broken N1–C2, C3–H4; formed N1–H4
barrier: 68.2 kcal/mol
reaction energy: 18.6 kcal/mol

reactant: CNC(C)(N)[N:3](O)[CH2:2][CH3:1]
product: CNC(C)(N)[NH:3]O.[CH2:1]=[CH2:2]
bonds: broken C1–H4, C2–N3; formed N3–H4
barrier: 74.0 kcal/mol
reaction energy: 22.5 kcal/mol